Loss of hydrogen, calculated barrier and reaction energy (electronic energies, gas phase; reactants and products apart; closed-shell steps only; from a machine-learned potential)

barrier, reaction energy in kcal/mol
B.FC1C=CCC1 | BF.C1=CCC=C1.[H][H] | 11.7 ± 0.5 | -20.8 ± 0.5
C[BH2-][SH+]CC#N | CBSCC#N.[H][H] | 18.5 ± 0.4 | -8.7 ± 0.4
CC(=O)C[C]O | CC(=O)C=C=O.[H][H] | 41.5 ± 0.2 | -20.9 ± 0.2
NC(=O)C[C]O | NC(=O)C=C=O.[H][H] | 43.0 ± 0.5 | -16.8 ± 0.4
C=[N+]([BH2-]C)CNC(C)=O | CBN1CN=C(C)OC1.[H][H] | 46.4 ± 0.6 | +4.4 ± 0.6
[BH3-]/[NH+]=C(\C)C#CC | BN=C(C)C#CC.[H][H] | 48.2 ± 0.5 | +28.3 ± 0.5
CC[C@H]([SiH3])[C@H](C)C=N | CC[C@@H]1[SiH2]N=C[C@H]1C.[H][H] | 50.1 ± 0.6 | +1.4 ± 0.6
CC1CC(=S)CN1N | CC1=[N+]([NH-])CC(=S)C1.[H][H] | 63.4 ± 0.6 | +42.0 ± 0.6
C=N[C@H](/N=C/C)[C@H](C)[SiH2]N | C=N/C(=N\[C]C)C(C)[SiH2]N.[H][H] | 73.1 ± 0.8 | +59.7 ± 0.7
CC(C)(Cl)C=N | CC(C)(Cl)C#N.[H][H] | 100.6 ± 0.4 | +20.1 ± 0.4